Computed reactions and their energies (gas phase, electronic energies; reactants and products apart; closed-shell steps only; from a machine-learned potential)

Reactant: BC1[SiH2]S1.OC1COC1
Product: BC(S)[SiH2]OC1COC1
Reaction energy: -133 ± 3 kJ/mol

Reactant: BC1[SiH2]S1.OC1COC1
Product: B[C@H]1S[Si@@H]1O.C1COC1
Reaction energy: -176 ± 3 kJ/mol

---

Reactant: C=CCN(NCl)SC
Product: C=CCCl.CSN=N
Reaction energy: -28 ± 2 kJ/mol

Reactant: C=CCN(NCl)SC
Product: C=CC.CS/N=N/Cl
Reaction energy: 22 ± 2 kJ/mol

Reactant: C=CCN(NCl)SC
Product: C=CC.CS/N=N\Cl
Reaction energy: -6 ± 2 kJ/mol

Reactant: C=CCN(NCl)SC
Product: CSN1CC(C)N1Cl
Reaction energy: 4 ± 2 kJ/mol

---

Reactant: CC(F)COC#CN(C)[SiH3]
Product: C=C(C)F.CN([SiH3])C=C=O
Reaction energy: -57 ± 3 kJ/mol

Reactant: CC(F)COC#CN(C)[SiH3]
Product: CC(F)CO/C=[C-]/[N+](C)=[SiH2]
Reaction energy: 88 ± 9 kJ/mol

Reactant: CC(F)COC#CN(C)[SiH3]
Product: C/C=C/OC#CN(C)[SiH3].F
Reaction energy: 59 ± 3 kJ/mol

---

Reactant: C[C@H]1[C@@H](Cl)CC1(C)C
Product: CC1C=CC1(C)C.Cl
Reaction energy: 104 ± 2 kJ/mol

Reactant: C[C@H]1[C@@H](Cl)CC1(C)C
Product: C[C@H]1[C@@H](CCl)C1(C)C
Reaction energy: 23 ± 2 kJ/mol

Reactant: C[C@H]1[C@@H](Cl)CC1(C)C
Product: C=CC(C)(C)CCCl
Reaction energy: 8 ± 2 kJ/mol

Reactant: C[C@H]1[C@@H](Cl)CC1(C)C
Product: C=C(C)CC(Cl)CC
Reaction energy: -10 ± 2 kJ/mol

Reactant: C[C@H]1[C@@H](Cl)CC1(C)C
Product: C=C(C)[C@@H](C)[C@H](C)Cl
Reaction energy: -9 ± 2 kJ/mol

---

Reactant: O=C1C[C@H]([SiH3])[C@H]1S
Product: O[C]CC([SiH3])C=S
Reaction energy: 217 ± 2 kJ/mol

Reactant: O=C1C[C@H]([SiH3])[C@H]1S
Product: O=CCC([SiH3])C=S
Reaction energy: -6 ± 2 kJ/mol

Reactant: O=C1C[C@H]([SiH3])[C@H]1S
Product: O=C1CC([SiH3])CS1
Reaction energy: -119 ± 2 kJ/mol

Reactant: O=C1C[C@H]([SiH3])[C@H]1S
Product: O=C(C=S)CC[SiH3]
Reaction energy: -8 ± 2 kJ/mol

---

Reactant: C=CC=C(N)N.SC1=C2CN2C1
Product: C/C=C\C(=N)N.S=C1CN2CC12
Reaction energy: -224 ± 4 kJ/mol

Reactant: C=CC=C(N)N.SC1=C2CN2C1
Product: NC1(N)C=CC[C@]2(S)CN3C[C@@]312
Reaction energy: -339 ± 4 kJ/mol

---

Reactant: C=C1SCC(SC)S1
Product: C=C(S)S/C=C\SC
Reaction energy: 82 ± 2 kJ/mol

Reactant: C=C1SCC(SC)S1
Product: CS/C=C/SC(C)=S
Reaction energy: 38 ± 2 kJ/mol

---

Reactant: NC(=O)[C@H]1C[C@@H]2CCC[C@H]1C2
Product: N=C(O)[C@H]1C[C@@H]2CCC[C@H]1C2
Reaction energy: 50 ± 3 kJ/mol

Reactant: NC(=O)[C@H]1C[C@@H]2CCC[C@H]1C2
Product: C1C[C@H]2CC[C@@H](C1)C2.N=C=O
Reaction energy: 76 ± 3 kJ/mol